Computed reactions, easiest found (gas phase, no zero-point energy; reactants and products apart; closed-shell steps only; machine-learned potential, ±2 kJ/mol)

reactant: C[Si@H](O)[C@](C)(N)C#N
product: CC(N)=C=N[SiH](C)O
barrier: 195 kJ/mol
reaction energy: 44 kJ/mol

reactant: C[Si@H](O)[C@](C)(N)C#N
product: C.C[C@]1(C#N)[NH2+][Si@@H]1[O-]
barrier: 306 kJ/mol
reaction energy: 166 kJ/mol

reactant: C[Si@H](O)[C@](C)(N)C#N
product: C[C@@H](N)C#[N+][Si@H](C)[O-]
barrier: 312 kJ/mol
reaction energy: 93 kJ/mol

reactant: C[Si@H](O)[C@](C)(N)C#N
product: C[Si@H](O)[C@]1(C)NC1=N
barrier: 407 kJ/mol
reaction energy: 138 kJ/mol


reactant: C#CN1C[C@]12C[C@H]2C
product: C=C=NCC1=C(C)C1
barrier: 165 kJ/mol
reaction energy: -52 kJ/mol

reactant: C#CN1C[C@]12C[C@H]2C
product: C=C=NCC1=CC1C
barrier: 166 kJ/mol
reaction energy: -38 kJ/mol

reactant: C#CN1C[C@]12C[C@H]2C
product: C=[C-][N+]1=C[C@]12C[C@H]2C
barrier: 331 kJ/mol
reaction energy: 179 kJ/mol


reactant: C#COCC(F)COO
product: C=C(F)COO.C=C=O
barrier: 153 kJ/mol
reaction energy: -82 kJ/mol

reactant: C#COCC(F)COO
product: C#COC/C=C/OO.F
barrier: 279 kJ/mol
reaction energy: 41 kJ/mol

reactant: C#COCC(F)COO
product: C#CO/C=C/COO.F
barrier: 280 kJ/mol
reaction energy: 46 kJ/mol


reactant: CC(N)/C=C\F.CSOC(C)=O
product: C=C(OSC)O[C@H](CF)[C@@H](C)N
barrier: 232 kJ/mol
reaction energy: 41 kJ/mol

reactant: CC(N)/C=C\F.CSOC(C)=O
product: CC(=O)C(C)(N)/C=C\F.CSO
barrier: 299 kJ/mol
reaction energy: 37 kJ/mol